Easiest reactions found, calculated (electronic energies, gas phase; reactants and products apart; closed-shell steps only)

**COP(=O)(CC(F)F)OC**
  COP(O)(=CC(F)F)OC   ΔE = +149 ± 3 kJ/mol; Ea = 259 ± 3 kJ/mol
  COP(=O)(/C=C/F)OC.F   ΔE = +83 ± 3 kJ/mol; Ea = 268 ± 3 kJ/mol
  COP(=O)(/C=C\F)OC.F   ΔE = +98 ± 3 kJ/mol; Ea = 277 ± 3 kJ/mol
  COP1(O)(CC(F)F)CO1   ΔE = +204 ± 3 kJ/mol; Ea = 285 ± 3 kJ/mol
  C=CF.COP(=O)(F)OC   ΔE = +8 ± 3 kJ/mol; Ea = 290 ± 3 kJ/mol
  CO.CO/[P+]([O-])=C\C(F)F   ΔE = +294 ± 3 kJ/mol; Ea = 314 ± 3 kJ/mol
  COP1(O)(OC)CC1(F)F   ΔE = +274 ± 3 kJ/mol; Ea = 331 ± 3 kJ/mol
  C=O.CO[PH](=O)CC(F)F   ΔE = +196 ± 3 kJ/mol; Ea = 408 ± 3 kJ/mol


**C=C=C(CO)CSN**
  C=O.CC#CCSN   ΔE = +86 ± 2 kJ/mol; Ea = 194 ± 2 kJ/mol
  C#CC(=C)CSN.O   ΔE = +61 ± 2 kJ/mol; Ea = 310 ± 2 kJ/mol
  C=C=CCSN.C=O   ΔE = +90 ± 2 kJ/mol; Ea = 380 ± 2 kJ/mol
  C=C=C(CO)SCN   ΔE = -16 ± 2 kJ/mol; Ea = 385 ± 3 kJ/mol


**CC#CCOP(C)(=O)OC**
  C=P(O)(OC)OCC#CC   ΔE = +184 ± 3 kJ/mol; Ea = 288 ± 3 kJ/mol
  CO[PH]1(C)OC=C=C(C)O1   ΔE = +282 ± 3 kJ/mol; Ea = 407 ± 3 kJ/mol
  C=O.CC#CCO[PH](C)=O   ΔE = +199 ± 3 kJ/mol; Ea = 414 ± 3 kJ/mol


**C[C@@H]1C[C@@H](O)P1C**
  CPC(C)CC=O   ΔE = -20 ± 2 kJ/mol; Ea = 206 ± 2 kJ/mol
  C=CCC(O)PC   ΔE = +27 ± 2 kJ/mol; Ea = 234 ± 9 kJ/mol
  CC(C)P(C)C=O   ΔE = -28 ± 2 kJ/mol; Ea = 344 ± 2 kJ/mol


**CC(C)=CN(C)CF**
  C=C(C)[CH-][N+](=C)C.F   ΔE = +165 ± 2 kJ/mol; Ea = 203 ± 2 kJ/mol


**COP(C)(=O)OCSC**
  COP1(C)(O)CSCO1   ΔE = +134 ± 3 kJ/mol; Ea = 267 ± 3 kJ/mol
  C=P(O)(OC)OCSC   ΔE = +177 ± 3 kJ/mol; Ea = 277 ± 3 kJ/mol
  CSCOP1(C)(O)CO1   ΔE = +197 ± 3 kJ/mol; Ea = 288 ± 3 kJ/mol
  C=[P+]([O-])OC.CSCO   ΔE = +287 ± 3 kJ/mol; Ea = 328 ± 3 kJ/mol
  C=S.COP(C)(=O)OC   ΔE = +112 ± 3 kJ/mol; Ea = 353 ± 3 kJ/mol


**C=C1[C@@H]2C[C@@]1(Cl)C2=S**
  C=CC(=C)C(Cl)=C=S   ΔE = -90 ± 2 kJ/mol; Ea = 93 ± 2 kJ/mol


**C#CSC(S)Cl.CPCCCS**
  CPCCCSC[C]SC(S)Cl   ΔE = +23 ± 4 kJ/mol; Ea = 163 ± 4 kJ/mol